Loss of hydrogen bromide, calculated reaction energy and barrier (gas phase, electronic energies; products apart; closed-shell steps only; ±2 kJ/mol)

(reaction energy, barrier; kJ/mol)
CCC[Si](C)(Br)C=S>>Br.C=[Si](C=S)CCC  324  326
C[C@@H](CF)O[C@@H](O)Br>>Br.CC(CF)OC=O  -7  73
ClC[C@@]1(Br)C[C@H]1Cl>>Br.Cl/C=C1/CC1Cl  125  289
CNC(Br)C=C=O>>Br.C=N/C=C/C=O  70  218
Cc1c(Br)[nH]c(F)c1O>>Br.CC1=C=NC(F)=C1O  333  322
CNC(Br)(CO)CO>>Br.CN/C(=C\O)CO  98  93
C=C=C(C)[C@@](C)(Br)[C@H](C)F>>Br.C=C=C(C)/C(C)=C(/C)F  82  196
NC1=NC(C(=O)Br)CC1>>Br.NC1=NC(=C=O)CC1  144  180
CCN(C)OCBr>>Br.CN1CCCO1  27  263
C=C=C(C)[C@@](C)(Br)[C@H](C)F>>Br.C=C=C(C)C(=C)C(C)F  80  186